Lowest calculated barriers found (gas phase, electronic energies; products apart; closed-shell steps only; machine-learned potential, ±0.4 kcal/mol)

Reactant: NCCPCF
Product: C=PCCN.F
Reaction energy: 9.7 kcal/mol
Barrier: 56.5 kcal/mol

Reactant: NCCPCF
Product: C=[PH](F)CCN
Reaction energy: -8.2 kcal/mol
Barrier: 59.1 kcal/mol

Reactant: NCCPCF
Product: C1CPCN1.F
Reaction energy: -3.5 kcal/mol
Barrier: 65.5 kcal/mol

Reactant: NCCPCF
Product: C=PCF.CN
Reaction energy: 25.8 kcal/mol
Barrier: 76.8 kcal/mol

Reactant: NCCPCF
Product: FCP1CCN1.[H][H]
Reaction energy: 27.0 kcal/mol
Barrier: 78.5 kcal/mol

Reactant: NCCPCF
Product: N[C]CPCF.[H][H]
Reaction energy: 62.0 kcal/mol
Barrier: 83.5 kcal/mol